Hydrogen shift: 10 computed examples (gas phase, no zero-point energy; closed-shell steps only; from a machine-learned potential)

(barrier, reaction energy; kcal/mol)
C#CC1=NCC=CN1>>C#CC1=N[CH-]C=C[NH2+]1  56 ± 1  +43 ± 1
CN1CNCCN1>>C[NH+]1CNC[CH-]N1  76 ± 1  +74 ± 1
OC1=CCNN=C1>>OC1=C[CH-][NH+]=NC1  46 ± 1  +15 ± 1
O=C1CCCC2=C1S2>>[O-]C1=C2[SH+]C2=CCC1  60 ± 1  +34 ± 1
BrC1CBSC1>>BrC1C=[S+][BH2-]C1  63 ± 1  +37 ± 1
CC(O)(Br)N1CCN1>>CC(O)(Br)N1[CH-]C[NH2+]1  86 ± 1  +73 ± 1
O=C1CCCC2=C1S2>>[O-]C1=CCCC2=C1[SH+]2  64 ± 1  +57 ± 1
CN1CNCCN1>>CN1C[NH2+]C[CH-]N1  80 ± 1  +76 ± 1
CC=C=C1NCCS1>>CC=C=C1[NH2+]C[CH-]S1  75 ± 1  +70 ± 1
S=CC1=COCCC1>>[S-]/C=C1/CCC=[O+]C1  83 ± 2  +57 ± 2